Calculated barriers for different R in [R]CC(=O)Cl with ethanol (electronic energies, gas phase; reactants and products apart; lowest routes found; machine-learned potential, ±0.7 kcal/mol)

R = ethynyl: C#CCC(=O)Cl.CCO → C#CCC(=O)OCC.Cl

| R | barrier relative to R = H (kcal/mol) | reaction energy (kcal/mol) |
|---|---|---|
| trifluoromethyl | 2.0 | -14.9 |
| allyl | 1.9 | -12.9 |
| H | 0.0 | -13.0 |
| ethynyl | -0.3 | -13.5 |
| carbamoyl | 3.3 | -17.2 |
| vinyl | -0.5 | -13.0 |
| methoxy | 1.4 | -12.4 |
| chloro | 7.7 | -13.6 |
| cyanomethyl | 0.0 | -14.5 |
| 2-oxopropyl | 2.1 | -12.3 |
(R = H: 15.0 kcal/mol)